Isomers, calculated energies in kJ/mol (gas phase, electronic energies; best shapes found; machine-learned potential, ±1.8 kJ/mol)

| isomer | energy |
|---|---|
| CN1CCCC(Br)C1=N | 0 |
| CN1CCCC(Br)=C1N | 35 |
| C[NH+]1CCCC(Br)=C1[NH-] | 183 |

| isomer | energy |
|---|---|
| C[C@H]1O[C@]1(O)C(N)=O | 0 |
| CC([C]O)OC(N)=O | 140 |
| C[C@H]1O[C@]2(N)O[C@]12O | 174 |

| isomer | energy |
|---|---|
| CC#CC1=CCCC1 | 0 |
| CC=C=C1C=CCC1 | 6 |
| C=C=C=C1CCCC1 | 55 |
| C=C=C=C=CCCC | 158 |

| isomer | energy |
|---|---|
| NC(=O)OC=O | 0 |
| NC(=O)/C=[O+]\[O-] | 440 |
| O=C1NC1OO | 486 |
| N[C@]12OO[C@H]1O2 | 518 |

| isomer | energy |
|---|---|
| CC/C=C1\C=CCC1 | 0 |
| C=C(C)C1C=CCC1 | 15 |
| C/C=C/C1C=CCC1 | 19 |
| C=CCC1C=CCC1 | 27 |
| C1=CC(C2CC2)CC1 | 50 |

| isomer | energy |
|---|---|
| NC1C=CCC1 | 0 |
| C1C[C@H]2N[C@H]2C1 | 38 |
| CC/C=C\C=N | 38 |
| C=CCCC=N | 53 |
| N[C@]12CC[C@H]1C2 | 112 |